Calculated reactions and barriers (electronic energies, gas phase; reactants and products apart; closed-shell steps only; from a machine-learned potential)

reactant: C1([SH:1])=[C:2]2[S:3][CH:4]12
product: C1([CH:4]=[S:3])=[SH:1]#[C:2]1
bonds: broken C2–S3, C2–C4; formed S1–C2
barrier: 0.61 ± 0.02 eV
reaction energy: -0.03 ± 0.02 eV

reactant: S1C2C([SH:1])=[C:2]12
product: S1[C@@H]2C(=[S:1])[C@H:2]12
bonds: broken S1–H3; formed C2–H3
barrier: 1.69 ± 0.02 eV
reaction energy: -1.19 ± 0.02 eV

* * *

reactant: C=C1N=C(O)/C(=N/C(O)=[O:2])[CH2:1]1
product: C=C1N=C(O)C(N=C(O)[OH:2])=[CH:1]1
bonds: broken C1–H3; formed O2–H3
barrier: 1.36 ± 0.03 eV
reaction energy: 0.26 ± 0.03 eV

reactant: C=C1N=C(O)/C(=N/[C:2](=O)[OH:3])[CH2:1]1
product: C=C1N=C(O)C(N=[C:2]=O)=[CH:1]1.[OH2:3]
bonds: broken C1–H4, C2–O3; formed O3–H4
barrier: 2.22 ± 0.03 eV
reaction energy: 0.48 ± 0.03 eV

* * *

reactant: C[CH:2](C)/C(F)=C/C=[CH2:1]
product: C[C:2](C)=C(F)/C=C\[CH3:1]
bonds: broken C2–H3; formed C1–H3
barrier: 2.93 ± 0.03 eV
reaction energy: 0.04 ± 0.02 eV

reactant: CC(/[C:2](F)=C/C=[CH2:1])[CH3:3]
product: C[C@H]1[C@:2](F)(/C=C\[CH3:1])[CH2:3]1
bonds: broken C3–H4; formed C1–H4, C2–C3
barrier: 3.26 ± 0.03 eV
reaction energy: 0.61 ± 0.02 eV

reactant: CC(/[C:2](F)=C/C=[CH2:1])[CH3:3]
product: C[C@H]1[C@@:2](F)(/C=C/[CH3:1])[CH2:3]1
bonds: broken C3–H4; formed C1–H4, C2–C3
barrier: 4.10 ± 0.02 eV
reaction energy: 0.51 ± 0.02 eV

* * *

reactant: c1n[c:2]([Br:1])[n:4][o:3]1
product: C(N=[C:2]=[N:4][Br:1])=[O:3]
bonds: broken Br1–C2, O3–N4; formed Br1–N4
barrier: 2.05 ± 0.02 eV
reaction energy: 0.54 ± 0.02 eV

reactant: Brc1[n:1]c[o:2][n:3]1
product: BrC1=[N:3][N:1]1C=[O:2]
bonds: broken O2–N3; formed N1–N3
barrier: 2.48 ± 0.09 eV
reaction energy: 1.89 ± 0.02 eV

* * *

reactant: BrC1=C2CN2[C:2](=[O:1])S1.C1C[NH:3]C2ON12
product: BrC1=C2CN2[C@:2]([OH:1])([N:3]2CCN3O[C@@H]32)S1
bonds: broken N3–H4; formed O1–H4, C2–N3
barrier: 1.47 ± 0.05 eV
reaction energy: -0.10 ± 0.04 eV

* * *

reactant: F[C:2]1([CH3:1])C(Cl)=CC=[CH:3]1
product: F[C:2]1=C(Cl)C=C[CH:3]1[CH3:1]
bonds: broken C1–C2; formed C1–C3
barrier: 2.08 ± 0.02 eV
reaction energy: 0.04 ± 0.02 eV

reactant: F[C:2]1([CH3:1])C=CC=[C:3]1Cl
product: F[C:2]1=CC=C[C:3]1(Cl)[CH3:1]
bonds: broken C1–C2; formed C1–C3
barrier: 2.10 ± 0.02 eV
reaction energy: 0.04 ± 0.02 eV

reactant: C[C:1]1([F:2])C=CC=[C:3]1Cl
product: C[C:1]1=CC=C[C:3]1(Cl)[F:2]
bonds: broken C1–F2; formed F2–C3
barrier: 2.11 ± 0.03 eV
reaction energy: -0.04 ± 0.02 eV

reactant: C[C:1]1([F:2])C(Cl)=CC=[CH:3]1
product: C[C:1]1=C(Cl)C=C[CH:3]1[F:2]
bonds: broken C1–F2; formed F2–C3
barrier: 2.23 ± 0.02 eV
reaction energy: -0.02 ± 0.02 eV

reactant: ClC1=CC=C[C:2]1([CH3:1])[F:3]
product: ClC1=CC=C[C:2]1=[CH2:1].[FH:3]
bonds: broken C1–H4, C2–F3; formed F3–H4
barrier: 2.64 ± 0.02 eV
reaction energy: 0.30 ± 0.02 eV